[3,3] sigmatropic shift, calculated (electronic energies, gas phase; closed-shell steps only; from a machine-learned potential, ±0.7 kcal/mol)

barrier, reaction energy in kcal/mol
C=C(C)[C@]1(OC#CO)C[C@@H]1C>>C/C(CC(O)=C=O)=C1/CC1C  22  -32
C#CC1CN1c1ccc(N)cc1>>NC1=CC2C=C=CCN=C2C=C1  31  +13
O=C(Cl)SC1C=C1O>>OC1(OC(=S)Cl)C=C1  32  +16
C=CCOC(=C)C(=O)C=C>>C=CCCC(=O)C(=O)C=C  33  -20
NC(=O)N1CC1c1cccs1>>NC1=NCC=C2SC=CC2O1  33  +16
CC1=C(C)C(OC(=O)S)C1>>CC1=CCC1(C)OC(=O)S  38  +2
C=CC(=N)S/C(O)=C(\Cl)CO>>N=C=CCC(Cl)(CO)C(O)=S  38  -2
COC(=O)C1CN1B(O)O>>C=[N+]1C=C(OC)O[B-]1(O)O  48  -1
CC#CN1CC1S(C)(=O)=O>>CC1=C=NCC=S(C)(=O)O1  49  +27
C#CN1CC1S(C)(=O)=O>>CS1(=O)=CCN=C=CO1  49  +26
C=C=C1OCC1C=N>>C1#COC/C=C\NC1  55  +15
C=C1CCC(=O)OC1F>>O=C1CC/C(=C/F)CO1  57  +8